Lowest calculated barriers found (gas phase, no zero-point energy; reactants and products apart; closed-shell steps only)

Start: O=C1O/C1=N/S
- O=C=O.[C-]#[N+]S: barrier 4.9 ± 0.4 kcal/mol   ΔE -34.7 ± 0.5 kcal/mol

---

Start: CC1=C(Cl)CC(N)C1=O
- CC1=C(O)C(N)C=C1Cl: barrier 56.9 ± 0.7 kcal/mol   ΔE 15.5 ± 0.6 kcal/mol
- C[C@H]1C(=O)[C@]2(N)C[C@]12Cl: barrier 73.9 ± 0.6 kcal/mol   ΔE 33.2 ± 0.6 kcal/mol
- C[C@H]1C(=O)[C@H]2C[C@]1(Cl)N2: barrier 82.5 ± 2.1 kcal/mol   ΔE 24.2 ± 0.6 kcal/mol
- C[C@]12N[C@H](C[C@H]1Cl)C2=O: barrier 82.7 ± 2.1 kcal/mol   ΔE 25.4 ± 0.7 kcal/mol
- CC(=C=O)C(Cl)CC=N: barrier 86.1 ± 2.1 kcal/mol   ΔE 27.1 ± 0.6 kcal/mol
- C/C(Cl)=C(/C)C(=O)C=N: barrier 104.2 ± 0.8 kcal/mol   ΔE 22.6 ± 0.6 kcal/mol

---

Start: C=CC(Br)C#N.CC(C)(O)NN
- C[C@H](OC(C)(C)NN)[C@H](Br)C#N: barrier 51.7 ± 0.8 kcal/mol   ΔE -20.4 ± 0.8 kcal/mol
- C[C@H]([C@H](Br)C#N)N(N)C(C)(C)O: barrier 55.5 ± 0.8 kcal/mol   ΔE -21.3 ± 0.8 kcal/mol